Computed reactions, easiest found (gas phase, no zero-point energy; products apart; from a machine-learned potential, ±0.03 eV)

C=C/C(N)=C(/CC)CO
- C/C=C(N)\C(=C\O)CC: reaction energy -0.15 eV   barrier 1.65 eV
- CCC1=C(N)C(C)OC1: reaction energy -0.48 eV   barrier 2.51 eV
- C=C(CC)/C(N)=C\CO: reaction energy 0.07 eV   barrier 2.71 eV
- C=C/C(N)=C/CC.C=O: reaction energy 0.83 eV   barrier 2.74 eV
- C.C=CC(=N)C(=C)CO: reaction energy 0.69 eV   barrier 3.07 eV
- C=C[C@@H](N)[C@@]1(CC)CO1: reaction energy 0.70 eV   barrier 3.38 eV